Substituent effects on [R]C=CCO, computed (gas phase, no zero-point energy; closed-shell steps only; lowest routes found)

R = silyl: OC/C=C/[SiH3] → O[C@@H]1C[C@H]1[SiH3]

R,barrier / kJ/mol,reaction energy / kJ/mol
methoxymethyl,337 ± 8,+22 ± 1
silyl,329 ± 9,+25 ± 1
isopropyl,329 ± 8,+26 ± 1
methylthio,316 ± 9,+34 ± 2
trifluoromethyl,300 ± 9,+17 ± 2